Lowest calculated barriers found (electronic energies, gas phase; products apart, ions in contact; closed-shell steps only; machine-learned potential)

CC(=[NH2+])C(C)(C)C
1. C.CC(=N)[C+](C)C; barrier 301 ± 2 kJ/mol, ΔE = 293 ± 2 kJ/mol
2. C=C([NH3+])C(C)(C)C; barrier 343 ± 2 kJ/mol, ΔE = 79 ± 2 kJ/mol
3. C.CC(C)(C)C#[NH+]; barrier 385 ± 2 kJ/mol, ΔE = 155 ± 2 kJ/mol
4. CC[C+](C)C(C)=N.[H][H]; barrier 387 ± 2 kJ/mol, ΔE = 320 ± 2 kJ/mol
C[C@](N)(O)[C@]1(N2CC2)[BH2-][OH+]N1
1. C1CN1.CC(N)(O)C1=N[OH+][BH2-]1; barrier 193 ± 3 kJ/mol, ΔE = 57 ± 3 kJ/mol
2. C.NC(=O)C1(N2CC2)[BH2-][OH+]N1; barrier 364 ± 3 kJ/mol, ΔE = -31 ± 3 kJ/mol
COC(C)(O)P
1. CC(=O)P.CO; barrier 182 ± 2 kJ/mol, ΔE = 35 ± 2 kJ/mol
2. COC(C)=O.P; barrier 197 ± 2 kJ/mol, ΔE = -30 ± 2 kJ/mol
3. COC(C)=P.O; barrier 214 ± 2 kJ/mol, ΔE = 32 ± 2 kJ/mol
4. C=C(P)OC.O; barrier 265 ± 2 kJ/mol, ΔE = 61 ± 2 kJ/mol
5. C.COC(=O)P; barrier 337 ± 2 kJ/mol, ΔE = -26 ± 2 kJ/mol
C=C1C[C@H](O)[C@]1(N)Cl
1. C=C1CC(O)C1=[NH2+].[Cl-]; barrier 96 ± 2 kJ/mol, ΔE = 29 ± 2 kJ/mol
2. C/C(CC=O)=C(/N)Cl; barrier 200 ± 2 kJ/mol, ΔE = -52 ± 2 kJ/mol
3. C=C(C)C(N)(Cl)C=O; barrier 211 ± 2 kJ/mol, ΔE = -47 ± 2 kJ/mol
COC(=C=N)NO
1. COC(=N)C(=N)O; barrier 117 ± 2 kJ/mol, ΔE = -339 ± 2 kJ/mol
2. COC(=N)C#N.O; barrier 135 ± 9 kJ/mol, ΔE = -275 ± 2 kJ/mol
3. COC(=C=[NH2+])N[O-]; barrier 188 ± 2 kJ/mol, ΔE = 50 ± 2 kJ/mol
4. CO/C(C=N)=N\O; barrier 204 ± 2 kJ/mol, ΔE = -127 ± 2 kJ/mol
N[C@H]1CC=CC[C@H]1C(=S)Cl
1. Cl.NC1CC=CCC1=C=S; barrier 172 ± 3 kJ/mol, ΔE = 92 ± 3 kJ/mol
2. N[C@H]1C=C[C@@H]2C[C@H]1[C@@H](Cl)S2; barrier 192 ± 3 kJ/mol, ΔE = -40 ± 3 kJ/mol
3. N[C@H]1C=C[C@@H]2C[C@H]1[C@@]2(S)Cl; barrier 240 ± 3 kJ/mol, ΔE = 56 ± 3 kJ/mol
4. N.S=C(Cl)C1C=CC=CC1; barrier 255 ± 3 kJ/mol, ΔE = 63 ± 3 kJ/mol
5. S=C(Cl)[C@@H]1C[C@H]2CC[C@@H]1N2; barrier 341 ± 3 kJ/mol, ΔE = -21 ± 3 kJ/mol
6. C/C=C\CC(C=N)C(=S)Cl; barrier 436 ± 3 kJ/mol, ΔE = 75 ± 3 kJ/mol